Isomers by computed energy, kcal/mol (electronic energies, gas phase; best shapes found; ±0.7 kcal/mol)

| isomer | energy |
|---|---|
| C=C=NC(=O)C(C)=C(N)N | 0.0 |
| C=C=NC(=O)C(C)C(=N)N | 4.9 |
| C=C=N/C(O)=C(\C)C(=N)N | 6.1 |
| C=C=N/C([O-])=C(/C)C(=N)[NH3+] | 32.2 |
| C=C=NC1(O)NC(N)=C1C | 36.3 |